Lowest calculated barriers found (electronic energies, gas phase; reactants and products apart; closed-shell steps only; machine-learned potential)

reaction, barrier, reaction energy (kJ/mol)
C=C(C)COCS(C)(=O)=O >> C=C(C)COCS(=C)(=O)O  275 ± 3  199 ± 3
C=C(C)COCS(C)(=O)=O >> CC1(C)COC=S(C)(=O)O1  309 ± 3  192 ± 3
C=C(C)COCS(C)(=O)=O >> C=S1(=O)COCC(C)CO1  311 ± 3  162 ± 3
C=C(C)COCS(C)(=O)=O >> CC1COC=S(C)(=O)OC1  342 ± 3  199 ± 3
C=C(C)COCS(C)(=O)=O >> C=C(C)C=O.C=S(C)(=O)O  368 ± 3  183 ± 3
C=C(C)COCS(C)(=O)=O >> C=C(C)CCS(=O)(=O)CO  379 ± 9  -31 ± 3
C=C(C)COCS(C)(=O)=O >> CC1CCS(=O)(=O)COC1  404 ± 3  -67 ± 3
C=C(C)COCS(C)(=O)=O >> C=C1COC[SH](C)(=O)OC1  456 ± 3  282 ± 3
C=C(CO)C(=O)C(C)(N)CC >> CC(=C=O)CO.CCC(C)=N  257 ± 3  80 ± 3
C=C(CO)C(=O)C(C)(N)CC >> C=C(CO)[C@@]1(O)N[C@]1(C)CC  273 ± 9  73 ± 3
C=C(CO)C(=O)C(C)(N)CC >> C=C(CC)C(=O)C(=C)CO.N  319 ± 3  58 ± 3
C=C(CO)C(=O)C(C)(N)CC >> C=C(CO)C(=O)C(C)=N.CC  430 ± 3  68 ± 3
CC(=O)O.COCc1ccco1 >> COCC1(OC(C)=O)CC=CO1  151 ± 2  -1 ± 2
CC(=O)O.COCc1ccco1 >> COCC1=CC(OC(C)=O)CO1  159 ± 2  4 ± 2
CC(=O)O.COCc1ccco1 >> COC[C@@H]1OC=C[C@H]1OC(C)=O  174 ± 2  9 ± 2
CC(=O)O.COCc1ccco1 >> C=C(O)OC1C=C(COC)OC1  226 ± 2  114 ± 2
CC(=O)O.COCc1ccco1 >> C=C(O)O[C@@H]1C=CO[C@H]1COC  234 ± 2  114 ± 2
CC(=O)O.COCc1ccco1 >> CO/C=C1\OC=C[C@@H]1O[C@H](C)O  261 ± 2  126 ± 2
CC(=O)O.COCc1ccco1 >> COC(c1ccco1)C(C)(O)O  339 ± 2  -8 ± 2